Reactions found by calculation (gas phase, electronic energies; relative to separate molecules; from a machine-learned potential, ±4 kJ/mol)

C/[CH:1]=C(\O)[PH:2]C.O/C(=C/F)[CH:4]=[NH:3]>>C[C@@H:1](/C(O)=[P:2]/C)[C@H:4](/C(O)=C\F)[NH2:3]
broken P2–H5; formed C1–C4, H5–N3
barrier 91 kJ/mol, energy change -109 kJ/mol

CP/C(=[CH:1]/C)[OH:2].N=C/[C:3](O)=[CH:4]\F>>CPC([C@H:1](C)[C@@:3](O)(C=N)[CH2:4]F)=[O:2]
broken O2–H5; formed C1–C3, H5–C4
barrier 133 kJ/mol, energy change -152 kJ/mol

CP/[C:2](O)=[CH:1]/C.N=C/C(=C\F)[OH:3]>>CP[C@@H:2](O)[C@H:1](C)[O:3]/C(C=N)=C/F
broken O3–H4; formed C1–O3, C2–H4
barrier 210 kJ/mol, energy change -34 kJ/mol

CP/[C:2](O)=[CH:1]/C.O/C(C=[NH:3])=C/F>>CP[C:2](O)([CH2:1]C)/[N:3]=C/C(O)=C\F
broken N3–H4; formed C1–H4, C2–N3
barrier 214 kJ/mol, energy change -108 kJ/mol